Isomers, calculated energies in kcal/mol (electronic energies, gas phase; best shapes found; ±0.5 kcal/mol)

isomer,energy
O=C=CC=C=CF,0.0
O=C=CCC#CF,17.7
OC1=CC1C#CF,56.3

isomer,energy
C=C(C)C1(CC=O)CC(=O)C1,0.0
C=C(C)C1(/C=C/O)CC(=O)C1,7.6
C=C(C)C(=C=CO)CC(C)=O,12.5